Computed reactions and their energies (gas phase, electronic energies; reactants and products apart; closed-shell steps only; machine-learned potential)

Reactant: CC(=O)SO.ClP1CC1
Product: CC(=O)SP1(O)(Cl)CC1
Reaction energy: -22.1 ± 0.8 kcal/mol

Reactant: CC(=O)SO.ClP1CC1
Product: CC(=O)CCP(Cl)SO
Reaction energy: -28.2 ± 0.6 kcal/mol

Reactant: CC(=O)SO.ClP1CC1
Product: C[C@](O)(SO)[C@H]1CP1Cl
Reaction energy: -3.5 ± 0.7 kcal/mol

---

Reactant: CCCN(N)C(C)=N
Product: C=C([NH-])[NH+](N)CCC
Reaction energy: 42.2 ± 0.6 kcal/mol

Reactant: CCCN(N)C(C)=N
Product: CC/C=N/C(C)=N.N
Reaction energy: -7.9 ± 0.6 kcal/mol

Reactant: CCCN(N)C(C)=N
Product: C=CC.CC(=N)NN
Reaction energy: 17.9 ± 0.6 kcal/mol

Reactant: CCCN(N)C(C)=N
Product: CC=N.CCCN=N
Reaction energy: 26.1 ± 0.6 kcal/mol

---

Reactant: CC/C=C1\CCC1OCC
Product: C.C=CC1=CCC1OCC
Reaction energy: 19.4 ± 0.4 kcal/mol